Calculated reactions, lowest barriers found (electronic energies, gas phase; products apart; machine-learned potential)

Reactions of C[C@H]1CN=C([C@@H](S)Br)[C@H]1F
  C[C@H]1CN[C@](Br)(C=S)[C@H]1F   Ea = 17.8 ± 0.7 kcal/mol, energy change 2.9 ± 0.7 kcal/mol
  CC1CN=C([CH-][SH+]Br)C1F   Ea = 37.8 ± 2.1 kcal/mol, energy change 21.5 ± 0.7 kcal/mol  ([1,2] shift of a group)
  C[C@H]1C=NC([C@@H](S)Br)=C1.F   Ea = 63.7 ± 0.7 kcal/mol, energy change 9.2 ± 0.7 kcal/mol  (loss of hydrogen fluoride)
  C[C@H]1CN/C(=C(\S)Br)[C@H]1F   Ea = 65.9 ± 0.7 kcal/mol, energy change 2.0 ± 0.7 kcal/mol  ([1,3] hydrogen shift)